Calculated reactions, lowest barriers found (gas phase, no zero-point energy; products apart; ±0.9 kJ/mol)

**OC=S**

| product | barrier (kJ/mol) | reaction energy (kJ/mol) | kind |
|---|---|---|---|
| O=CS | 129 | -4 | [1,3] hydrogen shift |
| O=C=S.[H][H] | 331 | -5 | loss of hydrogen |